Calculated reactions (gas phase, electronic energies)

From C=C[C@@H](CS)[C@H](C)CS
- C/C=C/C(C)CS.C=S: activation energy 41 ± 1 kcal/mol
- C[C@@H]1CS[C@@H](C)[C@H]1CS: activation energy 54 ± 2 kcal/mol
- C[C@H](CS)[C@@H]1CS[C@H]1C: activation energy 57 ± 2 kcal/mol
- C/C=C/CS.C/C=C/S: activation energy 57 ± 1 kcal/mol
- C[C@H](CS)[C@H]1CCSC1: activation energy 60 ± 2 kcal/mol
- C[C@@H]1CSCC[C@H]1CS: activation energy 62 ± 1 kcal/mol
- C/C=C\CS.C=CCS: activation energy 73 ± 1 kcal/mol

From C=C=CN(S)CC=C
- C=C/C=[N+](\[S-])CC=C: activation energy 19 ± 1 kcal/mol
- C=CCC(=C)/C=N\S: activation energy 33 ± 1 kcal/mol
- C=C=C=NS.C=CC: activation energy 61 ± 1 kcal/mol
- C=C=CN1CCCS1: activation energy 67 ± 1 kcal/mol